Isomers, calculated energies in eV (gas phase, electronic energies; best shapes found; from a machine-learned potential, ±0.02 eV)

isomer,energy
C/C=C/C=[NH2+],0.00
CC#CC[NH3+],1.20
C=C=C(C)[NH3+],1.36

---

isomer,energy
CCCC(=N)CCC,0.00
CC/C=C(/N)CCC,0.17
CCC[C@@H]1N[C@H]1CC,0.74